Calculated barriers (gas phase, electronic energies; relative to separate molecules; closed-shell steps only; from a machine-learned potential)

Start: C=C1COC(C)N(C)C1
→ C=C(C)CN(C)C(C)=O: barrier 53.7 ± 0.6 kcal/mol


Start: C=C=C(O)C1(N)CCNC1
→ C=C=C(O)C1=CCNC1.N: barrier 73.7 ± 0.7 kcal/mol  (loss of ammonia)
→ OC1=CCNC12CCNC2: barrier 78.7 ± 0.7 kcal/mol
→ C=C=C(O)C(=N)CNCC: barrier 94.8 ± 0.7 kcal/mol
→ C=C=C=O.NC1CCNC1: barrier 97.9 ± 0.7 kcal/mol
→ NC12CCN(CC=C1O)C2: barrier 101.3 ± 0.8 kcal/mol


Start: BC(C#CC=O)CN
→ NCC1[BH2-][O+]=CC#C1: barrier 20.0 ± 0.6 kcal/mol  (ring closure (ring of 6))
→ BC(=C=C=C[O-])C[NH3+]: barrier 33.6 ± 0.6 kcal/mol  ([1,3] hydrogen shift)


Start: S=C1CC2=CSC1(Cl)N2
→ S=C1C/C(=C/[S-])[NH+]=C1Cl: barrier 6.7 ± 0.6 kcal/mol  (ring opening)
→ S=C1C[C@H]2[C]N[C@]1(Cl)S2: barrier 32.0 ± 0.6 kcal/mol  ([1,2] shift of a group)


Start: CCCCC(=O)C=C=N
→ CCCC/C(O)=C/C#N: barrier 26.0 ± 0.6 kcal/mol  ([1,5] hydrogen shift)
→ CCCC1O/C1=C/C=N: barrier 61.4 ± 0.7 kcal/mol
→ CCCCC(=O)CC#N: barrier 65.0 ± 0.6 kcal/mol
→ C[C@H]1CCC(=O)[C@@H]2N[C@H]12: barrier 65.6 ± 0.6 kcal/mol
→ CCC/C=C(\O)C=C=N: barrier 71.3 ± 0.6 kcal/mol  ([1,3] hydrogen shift)
→ C=C=N.CCCC=C=O: barrier 77.0 ± 0.7 kcal/mol


Start: C=C(O)CC(=S)Br
→ O=C1CC(S)(Br)C1: barrier 41.8 ± 0.5 kcal/mol
→ C=C(S)Br.C=C=O: barrier 42.5 ± 0.5 kcal/mol  (loss of ketene)
→ Br.C=C(O)C=C=S: barrier 44.0 ± 0.5 kcal/mol  (loss of hydrogen bromide)
→ C=C1CC(S)(Br)O1: barrier 53.4 ± 0.5 kcal/mol
→ C=C(O)/C=C(/S)Br: barrier 57.9 ± 0.5 kcal/mol  ([1,3] hydrogen shift)
→ CC(=O)CC(=S)Br: barrier 59.1 ± 0.5 kcal/mol  ([1,3] hydrogen shift)


Start: N=C1CCC(F)=C1Cl
→ NC1=CCC(F)=C1Cl: barrier 75.0 ± 0.6 kcal/mol  ([1,3] hydrogen shift)
→ NC1=C(Cl)C(F)=CC1: barrier 92.0 ± 0.6 kcal/mol  ([1,5] hydrogen shift)
→ N#CCC/C(F)=C/Cl: barrier 99.1 ± 0.6 kcal/mol
→ CC/C(F)=C(/Cl)C#N: barrier 100.4 ± 0.6 kcal/mol
→ C/C=C(/F)C(Cl)=C=N: barrier 109.7 ± 0.7 kcal/mol
→ F.N=C1CC=C=C1Cl: barrier 115.1 ± 0.6 kcal/mol  (loss of hydrogen fluoride)


Start: C=C=C(COC)C(=O)CCl
→ C#C/C(COC)=C(\O)CCl: barrier 45.0 ± 0.8 kcal/mol  ([1,5] hydrogen shift)
→ C=C=C(COC)/C(O)=C\Cl: barrier 66.2 ± 0.7 kcal/mol  ([1,3] hydrogen shift)
→ C=C1COC/C1=C(/O)CCl: barrier 75.0 ± 0.8 kcal/mol


Start: CC#CC#C/C=C/C
→ CC1=C=C=C=CC1C: barrier 78.4 ± 0.3 kcal/mol  (ring closure (ring of 6))
→ C=C=C=C=C/C=C/C: barrier 80.7 ± 0.3 kcal/mol  ([1,5] hydrogen shift)


Start: BN1[C@H](F)[C@@]1(F)Br
→ FC1=[N+]([BH2-]Br)C1F: barrier 32.8 ± 0.5 kcal/mol  ([1,3] shift of a group)
→ F[BH2-][N+]1=C(Br)C1F: barrier 36.3 ± 0.5 kcal/mol  ([1,3] shift of a group)
→ F[BH2-][N+]1=CC1(F)Br: barrier 37.4 ± 0.5 kcal/mol  ([1,3] shift of a group)
→ B/N=C(\F)C(F)Br: barrier 45.4 ± 0.5 kcal/mol
→ B=N[C@H](F)[C@@H](F)Br: barrier 62.0 ± 0.5 kcal/mol
→ [BH3-][N+]1=C(F)C1(F)Br: barrier 69.5 ± 0.5 kcal/mol  ([1,3] hydrogen shift)


Start: F/C(Cl)=C1/CP1.N=CC1CCO1
→ CP=C=C(F)Cl.N=CC1CCO1: barrier 63.0 ± 0.9 kcal/mol


Start: NC(O)=C=C1CC(S)=C1Cl
→ C=C(S)C(Cl)=C=C=C(N)O: barrier 33.1 ± 0.7 kcal/mol  (ring opening)
→ N.O=C=C=C1CC(S)=C1Cl: barrier 40.3 ± 0.7 kcal/mol  (loss of ammonia)
→ N/C(O)=C\C1=C(Cl)C(S)=C1: barrier 80.2 ± 0.7 kcal/mol  ([1,5] hydrogen shift)